Calculated start, saddle point and product (electronic energies, gas phase; from a machine-learned potential, ±3 kJ/mol)

N#CCc1cccc(/C=C\CN)c1 → N#CCC1=CC=CC2(C=CCN2)C1

Start (Å)
C 2.091 -0.498 -0.899
C 1.946 -1.878 -0.864
C 0.955 -2.461 -0.083
C 0.108 -1.656 0.673
C 0.266 -0.275 0.643
C 1.238 0.324 -0.160
C 1.410 1.785 -0.200
C 0.463 2.731 -0.251
C -0.960 -2.296 1.535
C -2.177 -1.484 1.597
N -3.113 -0.808 1.625
C -1.032 2.583 -0.379
N -1.470 1.478 -1.231
H 2.856 -0.049 -1.518
H 2.606 -2.502 -1.450
H 0.843 -3.537 -0.063
H -0.375 0.352 1.251
H 2.441 2.121 -0.184
H 0.805 3.759 -0.213
H -0.601 -2.445 2.555
H -1.222 -3.276 1.138
H -1.480 2.558 0.623
H -1.397 3.499 -0.844
H -1.533 0.612 -0.716
H -2.407 1.676 -1.557

Saddle point (Å), 267 kJ/mol above the start
C 1.501 -0.218 -1.147
C 1.220 -1.537 -1.295
C 0.305 -2.225 -0.434
C -0.173 -1.594 0.682
C 0.027 -0.203 0.917
C 0.727 0.598 -0.177
C 1.382 1.866 0.281
C 0.733 2.968 -0.086
C -0.985 -2.363 1.697
C -2.373 -1.896 1.759
N -3.467 -1.524 1.794
C -0.492 2.666 -0.901
N -0.564 1.190 -0.830
H 2.280 0.261 -1.726
H 1.743 -2.105 -2.054
H 0.077 -3.266 -0.617
H 0.144 0.132 1.944
H 2.290 1.838 0.864
H 1.029 3.979 0.147
H -0.550 -2.251 2.693
H -0.991 -3.425 1.456
H -1.398 3.101 -0.483
H -0.395 3.010 -1.932
H -1.027 0.582 0.183
H -0.775 0.730 -1.712

Product (Å), +76 kJ/mol from the start
C 1.493 -0.149 -1.064
C 1.356 -1.478 -1.185
C 0.386 -2.212 -0.379
C -0.211 -1.623 0.666
C 0.160 -0.220 1.046
C 0.597 0.646 -0.144
C 1.249 1.918 0.330
C 0.640 2.994 -0.157
C -1.198 -2.354 1.534
C -2.529 -1.740 1.490
N -3.577 -1.251 1.454
C -0.515 2.609 -1.031
N -0.581 1.149 -0.886
H 2.180 0.402 -1.694
H 1.947 -2.024 -1.910
H 0.160 -3.238 -0.636
H 0.985 -0.276 1.768
H 2.107 1.910 0.987
H 0.915 4.019 0.040
H -0.868 -2.345 2.575
H -1.286 -3.393 1.222
H -1.445 3.076 -0.698
H -0.348 2.923 -2.066
H -0.674 0.285 1.536
H -0.677 0.682 -1.775

Bond lengths, start to saddle to product (Å; atoms in order): N13-H24 1.01, 1.27, 2.57; C5-H24 2.42, 1.51, 1.09; C6-N13 3.13, 1.56, 1.48


CN(N)C1=C(CP)OCO1 → C=NC1=C(CP)OCO1.N (loss of ammonia)

Start (Å)
C -1.869 -0.833 -1.203
N -1.243 0.469 -1.279
N -2.153 1.488 -0.858
C 0.021 0.582 -0.734
C 0.845 -0.216 -0.035
C 0.768 -1.555 0.587
P 0.451 -1.404 2.421
O 2.089 0.417 0.072
C 1.775 1.769 -0.175
O 0.671 1.763 -1.062
H -2.798 -0.783 -1.764
H -2.101 -1.136 -0.175
H -1.212 -1.569 -1.660
H -1.860 2.345 -1.308
H -2.056 1.628 0.145
H 1.703 -2.080 0.396
H -0.045 -2.137 0.163
H 1.649 -0.726 2.735
H 0.964 -2.665 2.805
H 1.476 2.250 0.765
H 2.618 2.267 -0.642

Saddle point (Å), 299 kJ/mol above the start
C -1.960 -0.874 -1.043
N -1.108 0.274 -1.371
N -2.061 1.409 -1.186
C 0.051 0.536 -0.664
C 0.903 -0.220 0.046
C 0.961 -1.634 0.465
P 0.574 -1.799 2.283
O 2.041 0.548 0.320
C 1.592 1.867 0.148
O 0.574 1.814 -0.844
H -2.872 0.653 -1.163
H -1.768 -1.239 -0.031
H -1.843 -1.651 -1.793
H -2.011 2.079 -1.950
H -1.946 1.881 -0.286
H 1.952 -2.025 0.239
H 0.217 -2.203 -0.087
H 1.748 -1.174 2.757
H 1.099 -3.101 2.460
H 1.149 2.227 1.086
H 2.404 2.500 -0.193

Product (Å), -51 kJ/mol from the start
C -1.658 -1.189 -1.208
N -0.806 -0.410 -1.753
N -2.340 2.253 -0.331
C 0.200 0.091 -0.961
C 1.033 -0.478 -0.075
C 1.173 -1.851 0.443
P 0.527 -1.979 2.191
O 2.017 0.438 0.273
C 1.456 1.674 -0.131
O 0.607 1.389 -1.231
H -3.083 2.082 -0.995
H -1.676 -1.394 -0.138
H -2.408 -1.650 -1.839
H -1.476 2.258 -0.860
H -2.478 3.191 0.021
H 2.222 -2.142 0.389
H 0.589 -2.532 -0.177
H 1.497 -1.140 2.779
H 1.209 -3.165 2.548
H 0.848 2.076 0.689
H 2.242 2.353 -0.440

Bond lengths, start to saddle to product (Å; atoms in order): C1-H11 1.09, 1.78, 3.57; N2-N3 1.43, 1.49, 3.39; N3-H11 2.53, 1.11, 1.01


C[C@H]1C[C@@H](O)C(NO)=N1 → CC(CC=O)/N=[C-]/[NH2+]O

Start (Å)
C 2.254 0.596 -0.789
C 1.095 0.527 0.183
C -0.143 1.326 -0.254
C -1.301 0.529 0.340
O -2.534 0.584 -0.339
C -0.654 -0.836 0.395
N -1.407 -1.978 0.445
O -0.648 -3.129 0.739
N 0.622 -0.862 0.340
H 1.945 0.219 -1.763
H 2.599 1.624 -0.907
H 3.084 -0.011 -0.435
H 1.432 0.873 1.165
H -0.128 2.367 0.060
H -0.225 1.294 -1.344
H -1.521 0.858 1.357
H -2.421 0.182 -1.204
H -2.197 -1.934 1.073
H 0.260 -2.775 0.774

Saddle point (Å), 265 kJ/mol above the start
C 2.342 0.510 -0.510
C 1.039 0.551 0.258
C -0.038 1.399 -0.435
C -1.445 1.079 0.091
O -2.317 0.594 -0.651
C -0.690 -0.665 0.918
N -1.559 -1.869 0.582
O -0.941 -2.846 -0.215
N 0.430 -0.800 0.342
H 2.177 0.099 -1.506
H 2.755 1.513 -0.615
H 3.073 -0.113 0.003
H 1.214 0.921 1.270
H 0.165 2.466 -0.320
H -0.050 1.156 -1.499
H -1.735 1.611 1.006
H -2.327 -1.440 0.047
H -1.910 -2.322 1.420
H -0.066 -2.394 -0.349

Product (Å), +220 kJ/mol from the start
C 2.166 0.431 -0.110
C 0.696 0.632 0.215
C 0.011 1.520 -0.821
C -1.418 1.799 -0.448
O -2.355 1.684 -1.199
C -0.668 -0.950 1.245
N -1.249 -2.437 0.837
O -0.808 -2.915 -0.396
N 0.022 -0.662 0.226
H 2.273 -0.037 -1.088
H 2.688 1.387 -0.121
H 2.632 -0.212 0.633
H 0.600 1.099 1.202
H 0.538 2.478 -0.858
H 0.042 1.065 -1.810
H -1.572 2.134 0.595
H -2.262 -2.371 0.824
H -0.960 -3.083 1.565
H -0.261 -2.114 -0.655

Changing bonds at start, saddle and product (Å; atoms numbered as listed): C4-C6 1.51, 2.07, 3.31; O5-H17 0.96, 2.15, 4.53; N7-H17 2.90, 1.03, 1.02